Computed reactions, easiest found (electronic energies, gas phase; relative to separate molecules; products apart, ions in contact; closed-shell steps only; from a machine-learned potential)

{
  "reactant": "C=CC(=S)CN.CCOC1SS1",
  "reactions_kcal_mol": [
    {
      "product": "C=CC(=S)CNSC(S)OCC",
      "reaction_energy": -7,
      "barrier": 37,
      "error": 2
    },
    {
      "product": "CCOC1(C/C=C(\\S)CN)SS1",
      "reaction_energy": -22,
      "barrier": 43,
      "error": 1,
      "type": "addition"
    }
  ]
}


{
  "reactant": "CC/C=N/SC.O=CC(=O)N=O",
  "reactions_kcal_mol": [
    {
      "product": "CS/N=C/CC/[N+]([O-])=C(\\O)C=O",
      "reaction_energy": -34,
      "barrier": 42,
      "error": 2,
      "type": "addition"
    }
  ]
}


{
  "reactant": "N/C(Br)=C1\\C(O)COC1(F)F",
  "reactions_kcal_mol": [
    {
      "product": "N=C(Br)C1=CCOC1(F)F.O",
      "reaction_energy": 8,
      "barrier": 34,
      "error": 1,
      "type": "loss of water"
    },
    {
      "product": "F.N=C(Br)C1=C(F)OCC1O",
      "reaction_energy": 19,
      "barrier": 54,
      "error": 1,
      "type": "loss of hydrogen fluoride"
    },
    {
      "product": "N[C@](F)(Br)C1=C(F)OC[C@H]1O",
      "reaction_energy": 9,
      "barrier": 57,
      "error": 1,
      "type": "[1,3] shift of a group"
    },
    {
      "product": "N=C(Br)[C@H]1[C@H](O)COC1(F)F",
      "reaction_energy": -6,
      "barrier": 59,
      "error": 1
    },
    {
      "product": "N=C(Br)C1=C(O)COC1(F)F.[H][H]",
      "reaction_energy": 16,
      "barrier": 60,
      "error": 1,
      "type": "loss of hydrogen"
    }
  ]
}


{
  "reactant": "C/C=C/CC(C)(O)F",
  "reactions_kcal_mol": [
    {
      "product": "C/C=C/CC(C)=O.F",
      "reaction_energy": 12,
      "barrier": 44,
      "error": 1,
      "type": "loss of hydrogen fluoride"
    },
    {
      "product": "C/C=C/C=C(\\C)O.F",
      "reaction_energy": 18,
      "barrier": 57,
      "error": 1,
      "type": "loss of hydrogen fluoride"
    },
    {
      "product": "C=C(O)C/C=C/C.F",
      "reaction_energy": 23,
      "barrier": 58,
      "error": 1,
      "type": "loss of hydrogen fluoride"
    },
    {
      "product": "C=C(O)F.C=CCC",
      "reaction_energy": 35,
      "barrier": 74,
      "error": 1
    },
    {
      "product": "C=C(F)C/C=C/C.O",
      "reaction_energy": 26,
      "barrier": 79,
      "error": 1,
      "type": "loss of water"
    },
    {
      "product": "C/C=C/C.CC(=O)F",
      "reaction_energy": 8,
      "barrier": 87,
      "error": 1
    },
    {
      "product": "C.C/C=C/CC(=O)F",
      "reaction_energy": 7,
      "barrier": 89,
      "error": 1,
      "type": "loss of methane"
    }
  ]
}


{
  "reactant": "CC(C#CS)C(C)(O)O",
  "reactions_kcal_mol": [
    {
      "product": "CC(=O)O.CC=C=CS",
      "reaction_energy": 0,
      "barrier": 42,
      "error": 1,
      "type": "loss of acetic acid"
    },
    {
      "product": "CC(C=C=S)C(C)(O)O",
      "reaction_energy": -13,
      "barrier": 45,
      "error": 1
    },
    {
      "product": "CC(=O)C(C)C#CS.O",
      "reaction_energy": 9,
      "barrier": 47,
      "error": 1,
      "type": "loss of water"
    },
    {
      "product": "C=C(O)C(C)C#CS.O",
      "reaction_energy": 22,
      "barrier": 72,
      "error": 1,
      "type": "loss of water"
    },
    {
      "product": "CC(=O)O.CCC#CS",
      "reaction_energy": 0,
      "barrier": 77,
      "error": 1,
      "type": "loss of acetic acid"
    }
  ]
}


{
  "reactant": "C/C(=N\\O)C(C)(N)N(C)S",
  "reactions_kcal_mol": [
    {
      "product": "CC(=N)/C(C)=N/O.CNS",
      "reaction_energy": 13,
      "barrier": 58,
      "error": 1
    },
    {
      "product": "CN(S)[C@]1(C)N[C@@]1(C)NO",
      "reaction_energy": 23,
      "barrier": 71,
      "error": 1
    },
    {
      "product": "C=C([N-][OH2+])C(C)(N)N(C)S",
      "reaction_energy": 66,
      "barrier": 75,
      "error": 1,
      "type": "[1,4] hydrogen shift"
    }
  ]
}


{
  "reactant": "CC#CC([O-])O",
  "reactions_kcal_mol": [
    {
      "product": "C#CC.O=C[O-]",
      "reaction_energy": -28,
      "barrier": 15,
      "error": 1
    },
    {
      "product": "O=CO.[C-]#CC",
      "reaction_energy": 8,
      "barrier": 15,
      "error": 1,
      "type": "dissociation"
    },
    {
      "product": "C/[C-]=C(\\O)C=O",
      "reaction_energy": 4,
      "barrier": 24,
      "error": 1,
      "type": "[1,2] shift of a group"
    }
  ]
}


{
  "reactant": "C[C@H]1O[C@](C)(CN)[C@H]1C",
  "reactions_kcal_mol": [
    {
      "product": "C=C(CN)[C@@H](C)[C@@H](C)O",
      "reaction_energy": 0,
      "barrier": 60,
      "error": 1
    }
  ]
}